Computed activation energies (gas phase, electronic energies; relative to separate molecules; closed-shell steps only; ±0.5 kcal/mol)

From CCCl.NO

| product | barrier (kcal/mol) | kind |
|---|---|---|
| CC[NH2+]O.[Cl-] | 50.3 | substitution at carbon |

From COCCCl.NO

| product | barrier (kcal/mol) | kind |
|---|---|---|
| COCCNO.Cl | 56.7 |  |
| CO.NOCCCl | 76.2 |  |

From C#CCCCl.NO

| product | barrier (kcal/mol) | kind |
|---|---|---|
| C=C(CCCl)ON | 47.6 | addition |
| NO/C=C/CCCl | 50.1 | addition |